Calculated reactions (gas phase, no zero-point energy; products apart; closed-shell steps only; from a machine-learned potential)

C=C(CC)[CH2:1][O:2][CH:3](C)[NH:4]C>>C=C(CC)[CH2:1][NH:4]C.C[CH:3]=[O:2]
broken C1-O2, C3-N4; formed C1-N4
barrier 69 ± 1 kcal/mol; energy change +10 ± 1 kcal/mol

CC[C:2](=[CH2:1])[CH2:3]OC(C)NC>>CC[C@H:2]1[CH2:1][C@H:3]1O[C@H](C)NC
broken C3-H4; formed C1-C3, C2-H4
barrier 77 ± 1 kcal/mol; energy change +7 ± 1 kcal/mol

C=C(CC)CO[CH:1]([CH3:2])[NH:3]C>>C=C(CC)CO/[CH:1]=[N:3]/C.[CH4:2]
broken C1-C2, N3-H4; formed C2-H4
barrier 90 ± 2 kcal/mol; energy change +7 ± 1 kcal/mol

CC[C:2](COC(NC)[CH3:3])=[CH2:1]>>CC[C@:2]1([CH3:1])CO[C@@H](NC)[CH2:3]1
broken C3-H4; formed C1-H4, C2-C3
barrier 97 ± 1 kcal/mol; energy change -19 ± 1 kcal/mol